Calculated start, saddle point and product (electronic energies, gas phase; machine-learned potential, ±0.5 kcal/mol)

CON/C=C\OCl → CO/N=C/C=O.Cl (loss of hydrogen chloride)

13
reactant, positions in Å
C 1.69 -1.50 -0.94
O 0.89 -1.22 0.20
N -0.10 -0.28 -0.17
C -0.12 0.78 0.72
C -1.23 1.42 1.11
O -2.46 0.88 0.78
Cl -3.17 1.71 -0.56
H 2.46 -2.19 -0.59
H 2.15 -0.59 -1.32
H 1.10 -1.97 -1.72
H -0.99 -0.77 -0.19
H 0.85 1.12 1.05
H -1.23 2.33 1.68

13
transition state, 1.1 kcal/mol above the reactant
C 1.59 -1.39 -1.10
O 0.95 -1.22 0.16
N -0.10 -0.31 0.01
C -0.07 0.72 0.89
C -1.21 1.38 1.26
O -2.39 0.87 0.91
Cl -2.95 1.43 -0.81
H 2.39 -2.11 -0.92
H 2.00 -0.45 -1.45
H 0.89 -1.78 -1.84
H -0.99 -0.77 -0.10
H 0.90 1.03 1.24
H -1.18 2.32 1.79

13
product, -50.1 kcal/mol relative to the reactant
C 1.33 -1.21 -1.27
O 1.35 -0.61 0.03
N 0.15 -0.01 0.27
C 0.10 0.54 1.42
C -1.15 1.23 1.80
O -2.11 1.32 1.07
Cl -2.06 0.13 -2.31
H 2.31 -1.65 -1.40
H 1.13 -0.46 -2.03
H 0.56 -1.99 -1.31
H -1.57 0.27 -1.13
H 0.95 0.50 2.11
H -1.16 1.67 2.81

Changing bonds at start, saddle and product (Å; atoms numbered as listed): N3–H11 1.01, 1.01, 2.23; O6–Cl7 1.74, 1.90, 3.58; Cl7–H11 3.33, 3.04, 1.29